Computed reactions and their energies (gas phase, no zero-point energy; reactants and products apart; closed-shell steps only; from a machine-learned potential, ±0.6 kcal/mol)

**CNCCNC#N**
1. C=CNC.N=C=N; reaction energy +18 kcal/mol
2. CNCCN=C=N; reaction energy +7 kcal/mol
3. CNC1CNC1=N; reaction energy +10 kcal/mol
4. C=NC#N.CNC; reaction energy +28 kcal/mol  (loss of dimethylamine)
**C=C1COCC1(C)CO**
1. C=O.CC1=C(C)COC1; reaction energy +17 kcal/mol  (loss of formaldehyde)
2. C[C@]12COC[C@@]1(C)OC2; reaction energy +2 kcal/mol
3. C=C(C)C(C)(C=O)CO; reaction energy -3 kcal/mol
4. C=C1COCC1=C.CO; reaction energy +28 kcal/mol  (loss of methanol)
5. C[C@@]12COC[C@H]1COC2; reaction energy +6 kcal/mol
6. C=C1COCC1C.C=O; reaction energy +22 kcal/mol  (loss of formaldehyde)
**CC=C(O)O.S=C1CC=N1**
1. C[C@H](C(=O)O)[C@H]1CC(=S)N1; reaction energy -65 kcal/mol  (addition)
2. C[C@H]1C(O)(O)S[C@@]12CC=N2; reaction energy -27 kcal/mol  ([2+2] cycloaddition)
3. CCC(O)(O)N1C=CC1=S; reaction energy -20 kcal/mol  (addition)
**C[C@@H](N)[C@H](C)P.N#C/C(Br)=C/F**
1. C[C@@H]([NH2+][C@H](F)[C-](Br)C#N)[C@H](C)P; reaction energy +14 kcal/mol  (addition)
2. C[C@@H](NC(=N)/C(Br)=C/F)[C@H](C)P; reaction energy -18 kcal/mol  (addition)
**NOC1=C(Br)CC(O)C=N1**
1. NOC1=NC=C(O)CC1Br; reaction energy -16 kcal/mol  ([1,5] hydrogen shift)
2. NOC1=NCC(O)C=C1Br; reaction energy -9 kcal/mol  ([1,5] hydrogen shift)
3. NOC1=N[C@H]2O[C@H]2C[C@@H]1Br; reaction energy -1 kcal/mol
4. NOC1=N[C@H](C=O)C[C@H]1Br; reaction energy -18 kcal/mol
5. NOc1ncccc1Br.O; reaction energy -25 kcal/mol  (loss of water)
6. NOC1=NC=CCC1(O)Br; reaction energy -17 kcal/mol  ([1,5] shift of a group)
7. NOC1=N[C@H]2[C@@H](O)[C@H]2[C@H]1Br; reaction energy +2 kcal/mol
8. C/C(Br)=C(\N=C/C=O)ON; reaction energy +12 kcal/mol
9. C=N/C(ON)=C(/Br)CC=O; reaction energy +12 kcal/mol
**CC/C(CS)=C(\C)Cl**
1. CC[C@]1([C@H](C)Cl)CS1; reaction energy -4 kcal/mol
2. C=C(CC)C(C)(S)Cl; reaction energy +5 kcal/mol  ([1,3] shift of a group)
3. C=C=C(CC)CS.Cl; reaction energy +32 kcal/mol  (loss of hydrogen chloride)
4. C=C(Cl)C(=C)CC.S; reaction energy +21 kcal/mol  (loss of hydrogen sulfide)